Calculated barriers (gas phase, no zero-point energy; relative to separate molecules; closed-shell steps only)

reaction, barrier (eV)
CO[C@@]1(C)NC(=O)[C@H](N)[C@H]1C>>CO[C@@]1(C)N=C(O)[C@H](N)[C@H]1C,2.43 ± 0.03
CO[C@@]1(C)NC(=O)[C@H](N)[C@H]1C>>CC1=NC(=O)[C@H](N)[C@H]1C.CO,2.60 ± 0.03
CO[C@@]1(C)NC(=O)[C@H](N)[C@H]1C>>COC1(C)NC(=O)C=C1C.N,3.00 ± 0.03
CO[C@@]1(C)NC(=O)[C@H](N)[C@H]1C>>CO[C@@]1(C)NC(O)=C(N)[C@H]1C,3.76 ± 0.03
CO[C@@]1(C)NC(=O)[C@H](N)[C@H]1C>>CO[C@@](C)(N=C=O)[C@H](C)CN,4.25 ± 0.03
CO[C@@]1(C)NC(=O)[C@H](N)[C@H]1C>>C.COC1=NC(=O)[C@H](N)[C@H]1C,4.34 ± 0.03
FC[C@@]12C[C@@H]1O2>>C=CC(=O)CF,0.82 ± 0.02
FC[C@@]12C[C@@H]1O2>>C=C(C=O)CF,0.90 ± 0.02
CC(=O)OOC(=O)CB(O)O>>C=C(OOC(C)=O)OB(O)O,1.62 ± 0.03
CC(=O)OOC(=O)CS(C)=O>>CC(=O)OO/C([O-])=C/[S+](C)O,1.89 ± 0.03
CC(=O)OOC(=O)CS(C)=O>>C[S+]1C=C([O-])OOC(C)(O)O1,2.19 ± 0.03
CC(=O)OOC(=O)CS(C)=O>>[CH2-][S+](O)CC(=O)OOC(C)=O,2.29 ± 0.03
CC(=O)OOC(=O)CS(C)=O>>C=C1OOC(O)(CS(C)=O)O1,2.69 ± 0.03
CC(=O)OOC(=O)CS(C)=O>>[CH2-][S+]1CC(O)(OOC(C)=O)O1,2.88 ± 0.03
C=NC/C(C#CC)=C\CO>>C#N.C=C(C#CC)CCO,1.99 ± 0.03
CC(=O)/C=C(/C)P1NC1=O>>C/C(O)=C/C(C)=P\N=C=O,0.37 ± 0.03
CC(=O)/C=C(/C)P1NC1=O>>CC(=O)/C=C(/C)PN=C=O,2.00 ± 0.03
CC(=O)/C=C(/C)P1NC1=O>>CC(=O)C1OC(=N)P=C1C,2.25 ± 0.03
CC(=O)/C=C(/C)P1NC1=O>>CC(=O)/C=C(/C)P1N=C1O,2.67 ± 0.03
O[C@@H]1CC[C@@H]2C[C@@]21O>>C[C@H]1CC[C@@H](O)C1=O,2.85 ± 0.02
O[C@@H]1CC[C@@H]2C[C@@]21O>>O=CCC[C@@H]1C[C@H]1O,3.68 ± 0.01
Cn1[nH][nH]cco1.OCC(=S)C=S>>CN1NN=C[C@@H]([C@](S)(C=S)CO)O1,0.67 ± 0.04
Cn1[nH][nH]cco1.OCC(=S)C=S>>CN1NNC(OCC(=S)C=S)CO1,1.95 ± 0.04
Cn1[nH][nH]cco1.OCC(=S)C=S>>CN1NNCC(OCC(=S)C=S)O1,2.39 ± 0.04
NCO[C@@H](O)[C@@H](N)P>>NC(P)C=O.NCO,2.09 ± 0.02
NCO[C@@H](O)[C@@H](N)P>>C=N.NC(P)C(O)O,2.47 ± 0.02
NCO[C@@H](O)[C@@H](N)P>>N=CC(O)P.NCO,3.47 ± 0.03
C[BH2-]C(C=[N+](C)C)CC(=O)O>>CB[C@@H]1[C@@H](C(=O)O)[C@H]1N(C)C.[H][H],2.29 ± 0.03
C=C(CC)N=O.NC(N)=C(O)S>>CC/C(C)=N\O.N=C(N)C(=O)S,0.47 ± 0.04
C=C(CC)N=O.NC(N)=C(O)S>>CC/C(CSC(O)=C(N)N)=N/O,0.76 ± 0.04
CCCN(C)C(C)(N)N=C=O>>C/C(N)=N/C=O.CC/C=N/C,2.04 ± 0.03
CCCN(C)C(C)(N)N=C=O>>CC(=N)N=C=O.CCCNC,2.18 ± 0.03